Isomers, calculated energies in kJ/mol (gas phase, electronic energies; best shapes found; ±2 kJ/mol)

isomer,energy
C[C@@H]1O[C@@H]2[C@@H](Br)[C@H]1N[C@@H]2C,0
C[C@H]1N[C@@H]2[C@H](Br)[C@H]1O[C@@H]2C,2
C=C[C@@H]1N[C@H](C)[C@H](O)[C@H]1Br,34
C=C[C@@H](CBr)N[C@H](C)C=O,64
C=C[C@H](NCC)[C@H](Br)C=O,76
C[C@@H]1[C@H](O)[C@@H](Br)[C@@H]2[C@H](C)N21,89

isomer,energy
C/C=C\C=C(\C)F,0
C=CC/C=C(/C)F,23
C=CC/C(F)=C/C,25
C=C(F)[C@@H]1C[C@H]1C,44
C=C(F)[C@@H]1C[C@@H]1C,49
C/C(F)=C/C1CC1,51
C/C(F)=C1\CC1C,86
C[C@@H](F)[C@]12C[C@H]1C2,121